Easiest reactions found, calculated (gas phase, no zero-point energy; reactants and products apart; closed-shell steps only)

# CC(N)CCP
- C=CC(C)N.P: activation energy 304 ± 2 kJ/mol, energy change 106 ± 2 kJ/mol
- C/C=C/CP.N: activation energy 305 ± 2 kJ/mol, energy change 60 ± 2 kJ/mol  (loss of ammonia)
- C.N=CCCP: activation energy 360 ± 9 kJ/mol, energy change 66 ± 2 kJ/mol  (loss of methane)
- CC=N.CCP: activation energy 432 ± 2 kJ/mol, energy change 75 ± 2 kJ/mol

# CC1(N)NC=C1O
- C/C(N)=C(/O)C=N: activation energy 84 ± 2 kJ/mol, energy change -93 ± 2 kJ/mol  (ring opening)
- CC1([NH3+])[N-]C=C1O: activation energy 244 ± 2 kJ/mol, energy change 214 ± 2 kJ/mol  ([1,3] hydrogen shift)
- C[C@]1(N)N[C@@H]2O[C@@H]21: activation energy 261 ± 2 kJ/mol, energy change 39 ± 2 kJ/mol
- C[C@]1(N)N[C@H]2O[C@H]21: activation energy 282 ± 2 kJ/mol, energy change 36 ± 2 kJ/mol

# C=C=C(S)SCCN
- C=CC(=S)S.C=CN: activation energy 161 ± 3 kJ/mol, energy change -11 ± 2 kJ/mol
- C=C=C([S-])[SH+]CCN: activation energy 168 ± 2 kJ/mol, energy change 144 ± 2 kJ/mol  ([1,3] hydrogen shift)
- C=CC(=S)SCCN: activation energy 174 ± 2 kJ/mol, energy change -99 ± 2 kJ/mol  ([1,3] hydrogen shift)
- CC#CS.NCC=S: activation energy 185 ± 2 kJ/mol, energy change 92 ± 2 kJ/mol
- CC1=C(SCCN)S1: activation energy 229 ± 2 kJ/mol, energy change 30 ± 2 kJ/mol
- C=C=C(S)SC=C.N: activation energy 261 ± 2 kJ/mol, energy change 68 ± 2 kJ/mol  (loss of ammonia)
- C=C=C(S)SC.C=N: activation energy 444 ± 2 kJ/mol, energy change 93 ± 2 kJ/mol

# CC[C@]1([C@H](C)S)CNO1
- C=N.CCC(=O)C(C)S: activation energy 180 ± 9 kJ/mol, energy change -134 ± 3 kJ/mol  (retro-[2+2] cycloaddition)
- CC/C(=C\NO)C(C)S: activation energy 401 ± 3 kJ/mol, energy change -30 ± 3 kJ/mol

# CC1(OC#N)BC1
- C=C(C)BN=C=O: activation energy 38 ± 2 kJ/mol, energy change -350 ± 2 kJ/mol
- CC1=CB1.N=C=O: activation energy 79 ± 2 kJ/mol, energy change -123 ± 2 kJ/mol  (loss of isocyanic acid)

# CC1(C)[C@@](C)(Br)[C@@]1(C)F
- C/C(Br)=C(\C)C(C)(C)F: activation energy 246 ± 3 kJ/mol, energy change -40 ± 3 kJ/mol
- Br.C=C1C(C)(C)C1(C)F: activation energy 269 ± 3 kJ/mol, energy change 124 ± 3 kJ/mol  (loss of hydrogen bromide)
- C=C1C(C)(C)C1(C)Br.F: activation energy 289 ± 3 kJ/mol, energy change 92 ± 3 kJ/mol  (loss of hydrogen fluoride)
- C=C(F)C(C)(Br)C(C)C: activation energy 298 ± 9 kJ/mol, energy change -34 ± 3 kJ/mol

# CNOC(=O)Cl.OC/C=C/CO
- CNOC(=O)OC/C=C/CO.Cl: activation energy 123 ± 4 kJ/mol, energy change -49 ± 4 kJ/mol
- CN(OC(=O)Cl)C(CO)CCO: activation energy 222 ± 4 kJ/mol, energy change -90 ± 4 kJ/mol  (addition)

# C#C/C(=C\N(C)C)CN
- C=C=C=CN(C)C.C=N: activation energy 235 ± 3 kJ/mol, energy change 126 ± 3 kJ/mol
- C=C1NC/C1=C/N(C)C: activation energy 327 ± 3 kJ/mol, energy change -15 ± 3 kJ/mol
- CN1CC=C=C(CN)C1: activation energy 338 ± 9 kJ/mol, energy change 51 ± 3 kJ/mol
- C=C1CN(C)C=C1CN: activation energy 341 ± 3 kJ/mol, energy change -137 ± 3 kJ/mol
- C=C=C1CNC1N(C)C: activation energy 388 ± 3 kJ/mol, energy change 49 ± 3 kJ/mol

# CB(CO)N=O.[SiH3]/C=C\CS
- CB(CO[SiH2]/C=C\CS)N=O.[H][H]: activation energy 139 ± 9 kJ/mol, energy change -81 ± 9 kJ/mol
- C=CC[SiH2]OCB(C)N=O.S: activation energy 199 ± 9 kJ/mol, energy change -148 ± 9 kJ/mol
- CB(COC(C[SiH3])CS)N=O: activation energy 203 ± 9 kJ/mol, energy change -77 ± 9 kJ/mol  (addition)

# [BH3-][N+]#CCC1CC1
- BN=C=CC1CC1.[H][H]: activation energy 209 ± 2 kJ/mol, energy change 92 ± 2 kJ/mol  (loss of hydrogen)
- B/N=C1/C[C@H]2C[C@@H]12.[H][H]: activation energy 264 ± 2 kJ/mol, energy change 79 ± 2 kJ/mol  (loss of hydrogen)
- BN/C=C\C1CC1: activation energy 338 ± 9 kJ/mol, energy change -106 ± 2 kJ/mol

# CC1=C(OC=O)CC1
- C=C(C)C(=C)OC=O: activation energy 153 ± 1 kJ/mol, energy change -28 ± 1 kJ/mol  (ring opening)
- CC1(C=O)CCC1=O: activation energy 196 ± 1 kJ/mol, energy change -32 ± 1 kJ/mol  ([1,3] shift of a group)
- CC1=C(O)CC1.[C-]#[O+]: activation energy 263 ± 1 kJ/mol, energy change 30 ± 1 kJ/mol  (loss of carbon monoxide)
- C=C1CCC1=O.C=O: activation energy 284 ± 1 kJ/mol, energy change 109 ± 1 kJ/mol  (loss of formaldehyde)
- CC1=CCC1.O=C=O: activation energy 326 ± 1 kJ/mol, energy change -71 ± 1 kJ/mol  (loss of carbon dioxide)

# SC1=NC1Cl
- Cl.S=C1C=N1: activation energy 162 ± 1 kJ/mol, energy change 81 ± 1 kJ/mol  (loss of hydrogen chloride)
- SC1(Cl)C=N1: activation energy 172 ± 2 kJ/mol, energy change 33 ± 1 kJ/mol  ([1,3] shift of a group)
- S=C=NCCl: activation energy 226 ± 1 kJ/mol, energy change -141 ± 1 kJ/mol
- S=C1NC1Cl: activation energy 233 ± 2 kJ/mol, energy change -2 ± 1 kJ/mol  ([1,3] hydrogen shift)